Calculated barriers (gas phase, no zero-point energy; relative to separate molecules; closed-shell steps only; machine-learned potential, ±0.6 kcal/mol)

Reactant: NOC1=CC1Cl.SC1=CN1
Product: NO[C@]1([C@@H]2N=C2S)C[C@H]1Cl
Barrier: 5.8 kcal/mol

Reactant: NOC1=CC1Cl.SC1=CN1
Product: NO[C@]1([C@H]2NC2=S)C[C@@H]1Cl
Barrier: 8.6 kcal/mol

---

Reactant: C=C1C(=N)CSC1=O
Product: O=C1SCC2=C1CN2
Barrier: 60.0 kcal/mol

Reactant: C=C1C(=N)CSC1=O
Product: C=C1C(=O)SC=C1N
Barrier: 69.6 kcal/mol

Reactant: C=C1C(=N)CSC1=O
Product: C=C(C=O)C(=N)C=S
Barrier: 79.2 kcal/mol

Reactant: C=C1C(=N)CSC1=O
Product: CC(=C=O)C(=N)C=S
Barrier: 86.2 kcal/mol

Reactant: C=C1C(=N)CSC1=O
Product: C=C(C#N)C(=O)SC
Barrier: 97.6 kcal/mol

Reactant: C=C1C(=N)CSC1=O
Product: C=CC(=O)SCC#N
Barrier: 102.5 kcal/mol